Addition, calculated (gas phase, no zero-point energy; relative to separate molecules)

(barrier, reaction energy; kcal/mol)
FC(F)(F)c1ccc([SiH2]Cl)cc1.[CH2-][S+](C)C → C[S+](C)CC1C=C(C(F)(F)F)[CH-]C=C1[SiH2]Cl: 21.2 ± 1.1, 7.4 ± 1.1
C/C(S)=C\C#N.OC/C=C/CS → CC(S)(C=C=N)SC/C=C/CO: 44.9 ± 0.9, 9.1 ± 0.8
C=NOC(=O)F.N/N=C(/F)P → N=NC(F)(P)CNOC(=O)F: 22.6 ± 0.8, -8.4 ± 0.8
CC(=N)C(P)S.O=C=C=C1BC1 → CC(=N)C(S)P/C(C=O)=C1/BC1: 33.7 ± 0.9, -48.8 ± 0.8
C=C(F)c1ccno1.CC(N)N=O → C[C@@H](N=O)NC[C@H](F)c1ccno1: 54.4 ± 0.9, -14.0 ± 0.9
C1=CCNSC=1.N/C(C=O)=C/S → NC(C=O)(C=S)C1=CSNCC1: 7.5 ± 0.8, -52.3 ± 0.8
CSC(N)(O)F.O=c1cco[nH]1 → CS[C@@](O)(F)N[C@@H]1CC(=O)NO1: 52.8 ± 0.8, -9.6 ± 0.8
CC(C=O)C=O.O=CC(=O)Cl → C/C(C=O)=C/OC(O)C(=O)Cl: 22.9 ± 0.8, -12.2 ± 0.8
C/C(N)=N\O.OCC(Cl)=C=S → CC(=N)N(O)C(Cl)(C=S)CO: 35.0 ± 2.1, -16.0 ± 0.8
BOCN=O.C=C=CC1CO1 → O=NCOBC/C=C\C1CO1: 12.4 ± 0.8, -45.1 ± 0.8